Easiest reactions found, calculated (gas phase, electronic energies; relative to separate molecules; closed-shell steps only; machine-learned potential, ±0.7 kcal/mol)

BrC1CC=CS1.CP1CC=CN1
1. CP1C=C[C@H]([C@H]2CC[C@H](Br)S2)N1; energy change -21.8 kcal/mol, Ea = 39.8 kcal/mol  (addition)

C=C([SiH3])/N=C/N1CPC1=O
1. C=C([SiH3])/N=C/NCP=C=O; energy change 7.8 kcal/mol, Ea = 64.1 kcal/mol
2. C/C([SiH3])=N\[C@H]1[C@@H]2PC(=O)N12; energy change 30.4 kcal/mol, Ea = 88.3 kcal/mol